[R]C(O)C=CC(=O)OC(F)(F)F ([1,3] hydrogen shift): computed barriers against R (gas phase, electronic energies; closed-shell steps only; lowest routes found; ±4 kJ/mol)

R = bromo: O=C(/C=C/C(O)Br)OC(F)(F)F → OC(=C=CC(O)Br)OC(F)(F)F

barrier, reaction energy (kJ/mol)
R = chloro, 332, 169
R = methoxymethyl, 343, 181
R = bromo, 343, 172
R = H, 336, 166
R = tert-butyl, 349, 173